Computed reactions and barriers (electronic energies, gas phase; relative to separate molecules; from a machine-learned potential, ±0.8 kcal/mol)

CO[C:1]1=[CH:2]NS1.CSCC(S)[OH:3]>>CO[C@:1]1([O:3][C@H](S)CSC)SN[CH2:2]1
broken O3-H4; formed C1-O3, C2-H4
reaction energy -19 kcal/mol, activation energy 37 kcal/mol

CO[C:1]1=[CH:2]NS1.CSCC(O)[SH:3]>>CO[C@@H:1]1SN[C@H:2]1[S:3][C@@H](O)CSC
broken S3-H4; formed C1-H4, C2-S3
reaction energy -25 kcal/mol, activation energy 38 kcal/mol